Lowest calculated barriers found (electronic energies, gas phase; reactants and products apart; closed-shell steps only)

reaction, barrier, reaction energy (kcal/mol)
CC1=NOCCC1=S -> CC(=N)C(=S)CC=O | 56.2 ± 2.1 | -25.0 ± 0.6
CC1=NOCCC1=S -> CC1=N[OH+]CC=C1[S-] | 60.1 ± 0.6 | 49.8 ± 0.6
CC1=NOCCC1=S -> CC1=NOCC=C1S | 61.8 ± 0.6 | 4.7 ± 0.6
CC1=NOCCC1=S -> C=C1NOCCC1=S | 67.1 ± 0.6 | 15.0 ± 0.6
CC1=NOCCC1=S -> C=C.Cc1[c-][s+]on1 | 72.8 ± 0.6 | 51.2 ± 0.6
C=C(C)O/C(O)=N/CC -> CC(C)=O.CCN=C=O | 32.4 ± 0.6 | -14.4 ± 0.6
C=C(C)O/C(O)=N/CC -> C=C(C)O.CCN=C=O | 41.4 ± 0.7 | -3.4 ± 0.6
C=C(C)O/C(O)=N/CC -> C#CC.CCNC(=O)O | 47.6 ± 0.6 | 3.8 ± 0.6
C=C(C)O/C(O)=N/CC -> C=C=C.CCNC(=O)O | 51.3 ± 0.6 | 5.2 ± 0.7
C[C@@H]1C[C@@H]1[CH+]Br -> [CH2+][C@H]1[C@@H](C)[C@H]1Br | 14.7 ± 0.4 | 8.7 ± 0.4
C[C@@H]1C[C@@H]1[CH+]Br -> CC[CH+]/C=C\Br | 33.0 ± 0.4 | -3.9 ± 0.4
CSC(C)(F)CC=N -> C=C(CC=N)SC.F | 54.3 ± 0.6 | 14.4 ± 0.6
CSC(C)(F)CC=N -> CS/C(C)=C\C=N.F | 54.5 ± 0.6 | 10.5 ± 0.6
CSC(C)(F)CC=N -> C=C(F)CC=N.CS | 71.5 ± 0.6 | 25.4 ± 0.6
CSC(C)(F)CC=N -> CC(=S)CC=N.CF | 85.3 ± 0.6 | 23.8 ± 0.6
CSC(C)(F)CC=N -> C#N.CSC(C)(C)F | 101.1 ± 0.7 | 7.0 ± 0.6
C=C(C)OC(=O)C(C)Cl -> CC(=O)CC(=O)C(C)Cl | 50.5 ± 0.6 | -6.0 ± 0.6
C=C(C)OC(=O)C(C)Cl -> C#CC.CC(Cl)C(=O)O | 56.8 ± 0.6 | 27.4 ± 0.6
C=C(C)OC(=O)C(C)Cl -> C=C=C.CC(Cl)C(=O)O | 60.0 ± 0.7 | 28.8 ± 0.7
C=C(C)OC(=O)C(C)Cl -> C=CC(=O)OC(=C)C.Cl | 61.6 ± 0.6 | 16.8 ± 0.6
C=C(C)OC(=O)C(C)Cl -> C=C(C)O/C(O)=C(/C)Cl | 75.8 ± 0.6 | 22.7 ± 0.6
C=C(C)OC(=O)C(C)Cl -> C=C1CO[C@@H]([C@@H](C)Cl)O1 | 90.8 ± 2.1 | 14.4 ± 0.6
ON[C@@H]1C=CCC[C@@H]1O -> N=C1C=CCCC1O.O | 59.3 ± 0.6 | -34.2 ± 0.6
ON[C@@H]1C=CCC[C@@H]1O -> O[C@H]1CCC[C@H]2ON[C@@H]12 | 74.4 ± 0.6 | 8.9 ± 0.6
ON[C@@H]1C=CCC[C@@H]1O -> O[C@H]1CC[C@@H]2C[C@H]1NO2 | 79.1 ± 0.7 | -10.5 ± 0.6
ON[C@@H]1C=CCC[C@@H]1O -> ON[C@@H]1C[C@H]2CC[C@@H]1O2 | 80.2 ± 0.6 | -2.7 ± 0.6
ON[C@@H]1C=CCC[C@@H]1O -> CC/C=C\C(C=O)NO | 91.9 ± 0.6 | 13.7 ± 0.6
CC[N+]1=C(CCO)C(C)(O)[BH2-]1 -> C=C1[NH+](CC)[BH2-]C1(C)O.C=O | 51.7 ± 0.8 | 34.5 ± 0.8
CC[N+]1=C(CCO)C(C)(O)[BH2-]1 -> C=O.CC[N+]1=C(C)C(C)(O)[BH2-]1 | 96.8 ± 0.8 | 22.0 ± 0.8
Clc1ccc(N2C=CC=CC2)cc1 -> Clc1ccc(C2C=CC=NC2)cc1 | 62.0 ± 0.9 | -2.4 ± 0.9
Clc1ccc(N2C=CC=CC2)cc1 -> Clc1ccc2c(c1)C1C=CCN2C1 | 83.5 ± 0.9 | -1.8 ± 0.9
CC1=[O+][BH-](S)OC(C)=C1C -> CC1=C(C)C(C)OB(S)O1 | 28.8 ± 0.8 | -26.6 ± 0.7
CC1=[O+][BH-](S)OC(C)=C1C -> C=C1O[BH-](S)[OH+]C(C)=C1C | 68.9 ± 0.8 | 31.9 ± 0.7
CC1=[O+][BH-](S)OC(C)=C1C -> C=C1[OH+][BH-](S)OC(C)=C1C | 72.4 ± 0.7 | 28.1 ± 0.7
CC(N)=C=S.OCN1CC1Cl -> CC(=N)C=S.OCN1CC1Cl | 25.6 ± 2.1 | -10.8 ± 0.8
C[C@@H]1[C@@H]2C=C(N)[C@H]1CS2 -> C[C@@H]1C=C[C@@]2(N)SC[C@@H]12 | 35.2 ± 0.6 | 8.0 ± 0.6
C[C@@H]1[C@@H]2C=C(N)[C@H]1CS2 -> C=S.CC1C=CC(N)=C1 | 36.4 ± 0.6 | 36.8 ± 0.7
C[C@@H]1[C@@H]2C=C(N)[C@H]1CS2 -> C[C@@H]1C=C[C@H](N)[C@H]1C=S | 56.3 ± 0.7 | 15.7 ± 0.6
C[C@@H]1[C@@H]2C=C(N)[C@H]1CS2 -> C=CC1CC(N)=CCS1 | 71.2 ± 2.1 | 11.4 ± 0.6
C[C@@H]1C(=C=O)[C@]2(O)C[C@H]1C2 -> CC(C#CO)C1CC(=O)C1 | 38.2 ± 0.5 | 21.7 ± 0.4
C[C@@H]1C(=C=O)[C@]2(O)C[C@H]1C2 -> C[C@@H]1C(=C=O)C(=O)C[C@@H]1C | 67.6 ± 0.4 | -33.1 ± 0.4
C[C@@H]1C(=C=O)[C@]2(O)C[C@H]1C2 -> C[C@@H]1CC(=O)C(=C=O)[C@H]1C | 67.8 ± 0.4 | -34.1 ± 0.4
C[C@@H]1C(=C=O)[C@]2(O)C[C@H]1C2 -> CC(C=C=O)C1CC(=O)C1 | 68.7 ± 0.4 | -6.0 ± 0.4